Lowest calculated barriers found (gas phase, no zero-point energy; products apart; ±0.4 kcal/mol)

**C[BH2-]/[NH+]=C/S**
  CBNCS   barrier 23.9 kcal/mol   ΔE -33.2 kcal/mol
  C/[BH-]=N\C=[SH+].[H][H]   barrier 43.3 kcal/mol   ΔE 3.5 kcal/mol
  C.[BH2-]=NC=[SH+]   barrier 48.5 kcal/mol   ΔE 13.9 kcal/mol
  C[BH-]1[NH2+]C1S   barrier 51.2 kcal/mol   ΔE -8.7 kcal/mol
  C.[SH+]=C1[BH2-]N1   barrier 52.6 kcal/mol   ΔE 24.3 kcal/mol
  C[BH2-][NH2+]C=S   barrier 58.8 kcal/mol   ΔE 4.0 kcal/mol